Lowest calculated barriers found (electronic energies, gas phase; reactants and products apart; machine-learned potential, ±0.7 kcal/mol)

reactant: C[C@@]12O[C@@H]1[C@]2(N)Cl
product: CC(=O)/C=C(\N)Cl
barrier: 21.7 kcal/mol
reaction energy: -68.6 kcal/mol

reactant: C[C@@]12O[C@@H]1[C@]2(N)Cl
product: C/C(C=O)=C(/N)Cl
barrier: 22.1 kcal/mol
reaction energy: -62.9 kcal/mol

reactant: C[C@@]12O[C@@H]1[C@]2(N)Cl
product: CC1=C(N)C(Cl)O1
barrier: 32.3 kcal/mol
reaction energy: -30.0 kcal/mol

reactant: C[C@@H]1CC=N[C@@]1(Cl)[C@@H](N)O
product: C[C@@H]1C=CN=C1[C@@H](N)O.Cl
barrier: 40.3 kcal/mol
reaction energy: 17.4 kcal/mol

reactant: C[C@@H]1CC=N[C@@]1(Cl)[C@@H](N)O
product: C[C@@H]1CC=N[C@@]1(Cl)C=N.O
barrier: 61.0 kcal/mol
reaction energy: 16.5 kcal/mol

reactant: C[C@@H]1CC=N[C@@]1(Cl)[C@@H](N)O
product: CC1CCN=C1Cl.N=CO
barrier: 61.0 kcal/mol
reaction energy: 14.2 kcal/mol

reactant: C[C@@H]1CC=N[C@@]1(Cl)[C@@H](N)O
product: C[C@@H]1C[C@H]2N[C@@H](O)[C@]1(Cl)N2
barrier: 65.7 kcal/mol
reaction energy: 4.8 kcal/mol

reactant: CC(=N)C(C)=N.FP1C2CN21
product: C/C(N)=C(\C)NC12CN1P2F
barrier: 47.8 kcal/mol
reaction energy: -13.4 kcal/mol